Easiest reactions found, calculated (electronic energies, gas phase; products apart; ±0.3 kcal/mol)

reaction, barrier, reaction energy (kcal/mol)
CNSS>>C[NH2+]S[S-]  32.5  17.8
CNSS>>C=N.SS  61.4  18.2